Loss of carbon dioxide, calculated barrier and reaction energy (gas phase, electronic energies; products apart, ions in contact; closed-shell steps only; from a machine-learned potential, ±0.6 kcal/mol)

(barrier, reaction energy; kcal/mol)
- CN(C)NC(=O)NC(=O)O → CN(C)NC(N)=O.O=C=O: 56.6, -1.9
- O=C(O)NC(=O)NC1CC1 → NC(=O)NC1CC1.O=C=O: 55.2, 1.2
- COC/[O+]=C(\O)CC(=O)O → COC/[O+]=C(/C)O.O=C=O: 61.8, -11.6
- C#CN(C)C(=O)O → C=C=NC.O=C=O: 39.5, -15.1
- O=C1CS[SiH2]O1 → C1[SiH2]S1.O=C=O: 63.5, 32.5
- NC(=O)NCC(=O)O → CNC(N)=O.O=C=O: 77.5, -3.8
- O=C(O)NC(=O)NCCO → N=C(O)NCCO.O=C=O: 18.3, 13.6
- O=C(O)CNC(=O)NC1CC1 → CNC(=O)NC1CC1.O=C=O: 77.1, -3.6
- C#CN(C)C(=O)O → C#CNC.O=C=O: 45.1, 0.8
- O=C(O)NC(=O)NC(F)(F)F → N=C(O)NC(F)(F)F.O=C=O: 17.5, 10.0